Calculated start, saddle point and product (gas phase, no zero-point energy; from a machine-learned potential, ±0.4 kcal/mol)

FCC([SiH3])Cl → C=CCl.F[SiH3]

Start (Å)
F 0.542 0.473 -1.837
C -0.490 -0.280 -1.300
C -0.668 0.044 0.161
Si 0.941 0.085 1.156
Cl -1.465 1.643 0.357
H -1.391 -0.063 -1.871
H -0.222 -1.333 -1.410
H -1.354 -0.687 0.592
H 1.740 1.254 0.770
H 0.584 0.150 2.582
H 1.680 -1.165 0.883

Saddle point (Å), 37.0 kcal/mol above the start
F 0.961 0.314 -1.149
C -0.714 -0.276 -1.144
C -0.983 -0.114 0.223
Si 1.065 0.191 0.690
Cl -1.934 1.293 0.681
H -1.047 0.446 -1.874
H -0.488 -1.268 -1.510
H -1.251 -0.990 0.799
H 2.142 1.195 0.563
H 0.571 0.520 2.057
H 1.575 -1.189 0.746

Product (Å), -22.6 kcal/mol from the start
F 1.577 0.952 -1.120
C -1.230 -0.709 -0.922
C -1.867 -0.539 0.228
Si 1.881 0.649 0.415
Cl -2.314 1.017 0.826
H -0.949 0.123 -1.548
H -0.977 -1.709 -1.242
H -2.156 -1.347 0.882
H 3.169 1.276 0.748
H 0.798 1.217 1.227
H 1.963 -0.808 0.589

Changing bonds at start, saddle and product (Å; atoms numbered as listed): F1–C2 1.39, 1.78, 3.27; C3–Si4 1.89, 2.12, 3.94; F1–Si4 3.04, 1.85, 1.59